Calculated reactions (gas phase, no zero-point energy; reactants and products apart; closed-shell steps only; ±0.9 kcal/mol)

reactant: CO[C:1](CCN)=[O:2].[PH3:3]
product: CO[C:1](CCN)([OH:2])[PH2:3]
bonds: broken P3–H4; formed C1–P3, O2–H4
reaction energy: 9.6 kcal/mol
barrier: 56.5 kcal/mol

reactant: CO[C:1](CCN)=[O:2].[PH3:3]
product: CO[CH:1](CCN)[O:2][PH2:3]
bonds: broken P3–H4; formed C1–H4, O2–P3
reaction energy: 0.9 kcal/mol
barrier: 70.4 kcal/mol

reactant: C[O:2][C:1](=O)CCN.[PH3:3]
product: C[O:2][PH2:3].NCC[CH:1]=O
bonds: broken C1–O2, P3–H4; formed C1–H4, O2–P3
reaction energy: 12.0 kcal/mol
barrier: 75.1 kcal/mol


reactant: C[C:1](OCC1CC1)=[O:2].OP(O)([OH:3])=[O:4]
product: C[C:1](OCC1CC1)([OH:2])[O:4]P(O)(O)=[O:3]
bonds: broken O3–H5; formed C1–O4, O2–H5
reaction energy: 4.2 kcal/mol
barrier: 10.6 kcal/mol

reactant: C[C:1](=O)[O:2]CC1CC1.O[P:3](O)(O)=[O:4]
product: C[C:1](=O)[O:4][P:3](O)(O)(O)[O:2]CC1CC1
bonds: broken C1–O2; formed C1–O4, O2–P3
reaction energy: 12.9 kcal/mol
barrier: 33.5 kcal/mol


reactant: COC(=O)C[C:1](C)=[CH2:2].O=P(O)(O)[OH:3]
product: COC(=O)C[C:1](C)([CH3:2])[O:3]P(=O)(O)O
bonds: broken O3–H4; formed C1–O3, C2–H4
reaction energy: -17.1 kcal/mol
barrier: 31.4 kcal/mol

reactant: C=C(C)CC(=[O:1])[O:2][CH3:3].OP(O)(=[O:4])[OH:5]
product: C=C(C)CC([OH:1])=[O:2].OP(O)([O:4][CH3:3])=[O:5]
bonds: broken O2–C3, O5–H6; formed O1–H6, C3–O4
reaction energy: 1.2 kcal/mol
barrier: 60.0 kcal/mol

reactant: C=C(C)[CH2:1]C(=O)OC.O[P:2](O)(O)=[O:3]
product: C=C(C)[CH:1](C(=O)OC)[O:3][PH:2](O)(O)O
bonds: broken C1–H4; formed C1–O3, H4–P2
reaction energy: 40.1 kcal/mol
barrier: 103.2 kcal/mol


reactant: CC(=O)OCO.O=P(O)([OH:1])[OH:2]
product: CC(=O)OCO.O=P(O)([OH2+:1])[O-:2]
bonds: broken O2–H3; formed O1–H3
reaction energy: 32.3 kcal/mol
barrier: 27.4 kcal/mol


reactant: COC(=O)C[C:1]#[CH:2].c1c[cH:4]nc[cH:3]1
product: COC(=O)C[C:1]1=[CH:2][C@@H:3]2C=C[C@H:4]1N=C2
bonds: formed C1–C4, C2–C3
reaction energy: -15.8 kcal/mol
barrier: 33.0 kcal/mol

reactant: C#CC[C:1](=[O:2])[O:3][CH3:4].c1cc[n:5]cc1
product: C#CC[C-:1]([OH:2])[n+:5]1ccccc1.[O:3]=[CH2:4]
bonds: broken C1–O3, C4–H6; formed C1–N5, O2–H6
reaction energy: 61.5 kcal/mol
barrier: 73.2 kcal/mol


reactant: COC(=O)CC[C:1]#[CH:2].c1c[cH:4]nc[cH:3]1
product: COC(=O)CC[C:1]1=[CH:2][C@H:4]2C=C[C@@H:3]1C=N2
bonds: formed C1–C3, C2–C4
reaction energy: -13.4 kcal/mol
barrier: 35.5 kcal/mol


reactant: CC(=O)OC[SiH3:1].c1c[cH:3]nc[cH:2]1
product: CC(=O)OC[SiH2:1][CH:3]1C=C[CH2:2]C=N1
bonds: broken Si1–H4; formed Si1–C3, H4–C2
reaction energy: 0.9 kcal/mol
barrier: 44.8 kcal/mol

reactant: CC(=O)OC[SiH3:1].c1c[cH:3]cc[n:2]1
product: CC(=O)OC[SiH2:1][N:2]1C=C[CH2:3]C=C1
bonds: broken Si1–H4; formed Si1–N2, H4–C3
reaction energy: -12.9 kcal/mol
barrier: 53.0 kcal/mol

reactant: C[C:1](OC[SiH3])=[O:2].c1c[cH:4]cc[n:3]1
product: C[C:1]1(OC[SiH3])[O:2][CH:4]2C=C[N:3]1C=C2
bonds: formed C1–N3, O2–C4
reaction energy: 50.5 kcal/mol
barrier: 65.7 kcal/mol

reactant: [SiH3]COC([CH3:1])=[O:2].c1c[cH:4][cH:3]cn1
product: [SiH3]COC(=[CH2:1])[O:2][CH:4]1C=CN=C[CH2:3]1
bonds: broken C1–H5; formed O2–C4, H5–C3
reaction energy: 45.8 kcal/mol
barrier: 68.9 kcal/mol

reactant: [SiH3]COC([CH3:1])=[O:2].c1cn[cH:4][cH:3]c1
product: [SiH3]COC(=[CH2:1])[O:2][CH:4]1N=CC=C[CH2:3]1
bonds: broken C1–H5; formed O2–C4, H5–C3
reaction energy: 43.6 kcal/mol
barrier: 69.1 kcal/mol

reactant: O=C(OC[SiH3])[CH3:1].c1c[cH:3]nc[cH:2]1
product: O=C(OC[SiH3])[CH2:1][CH:3]1C=C[CH2:2]C=N1
bonds: broken C1–H4; formed C1–C3, H4–C2
reaction energy: 9.9 kcal/mol
barrier: 69.8 kcal/mol


reactant: C[C:1](OCB(O)[OH:3])=[O:2].c1cc[nH:4]c1
product: C[C:1]1([OH:2])OCB(O)[O:3]1.c1cc[nH:4]c1
bonds: broken O3–H5, N4–H6; formed C1–O3, O2–H6, H5–N4
reaction energy: 12.5 kcal/mol
barrier: 44.9 kcal/mol

reactant: C[C:1](OCB(O)O)=[O:2].c1cc[nH:3]c1
product: C[C:1](OCB(O)O)([OH:2])[n:3]1cccc1
bonds: broken N3–H4; formed C1–N3, O2–H4
reaction energy: 3.9 kcal/mol
barrier: 55.5 kcal/mol


reactant: CC(=O)OC[C:1]#[CH:2].c1cc[nH:3]c1
product: CC(=O)OC/[CH:1]=[CH:2]/[n:3]1cccc1
bonds: broken N3–H4; formed C1–H4, C2–N3
reaction energy: -37.9 kcal/mol
barrier: 53.9 kcal/mol

reactant: CC(=O)OC[C:1]#[CH:2].c1cc[nH:3]c1
product: CC(=O)OC/[CH:1]=[CH:2]\[n:3]1cccc1
bonds: broken N3–H4; formed C1–H4, C2–N3
reaction energy: -36.6 kcal/mol
barrier: 78.0 kcal/mol


reactant: CO[C:1](CC1CC1)=[O:2].c1cc[nH:3]c1
product: CO[C:1](CC1CC1)([OH:2])[n:3]1cccc1
bonds: broken N3–H4; formed C1–N3, O2–H4
reaction energy: 0.4 kcal/mol
barrier: 51.7 kcal/mol

reactant: C[O:2][C:1](=O)CC1CC1.c1cc[nH:3]c1
product: C[OH:2].O=[C:1](CC1CC1)[n:3]1cccc1
bonds: broken C1–O2, N3–H4; formed C1–N3, O2–H4
reaction energy: 6.9 kcal/mol
barrier: 53.6 kcal/mol

reactant: COC([CH2:1]C1CC1)=[O:2].c1c[cH:3][cH:4][nH]1
product: CO/C(=[CH:1]\C1CC1)[O:2][CH:3]1C=CN[CH2:4]1
bonds: broken C1–H5; formed O2–C3, H5–C4
reaction energy: 37.9 kcal/mol
barrier: 56.7 kcal/mol

reactant: O=C(CC1CC1)O[CH3:1].c1c[cH:3][nH][cH:2]1
product: O=C(CC1CC1)O[CH2:1][CH:2]1C=C[CH2:3]N1
bonds: broken C1–H4; formed C1–C2, H4–C3
reaction energy: 3.2 kcal/mol
barrier: 68.3 kcal/mol

reactant: COC(=O)C[CH:1]1CC1.c1c[cH:3][nH][cH:2]1
product: COC(=O)C[C:1]1([CH:3]2C=C[CH2:2]N2)CC1
bonds: broken C1–H4; formed C1–C3, H4–C2
reaction energy: 2.1 kcal/mol
barrier: 69.6 kcal/mol


reactant: C[C:1](OCO)=[O:2].c1cc[nH:3]c1
product: C[C:1](OCO)([OH:2])[n:3]1cccc1
bonds: broken N3–H4; formed C1–N3, O2–H4
reaction energy: 1.7 kcal/mol
barrier: 53.9 kcal/mol

reactant: OCOC([CH3:1])=[O:2].c1c[cH:3][cH:4][nH]1
product: OCOC(=[CH2:1])[O:2][CH:4]1NC=C[CH2:3]1
bonds: broken C1–H5; formed O2–C4, H5–C3
reaction energy: 33.8 kcal/mol
barrier: 54.0 kcal/mol

reactant: OCOC([CH3:1])=[O:2].c1c[cH:3][cH:4][nH]1
product: OCOC(=[CH2:1])[O:2][CH:3]1C=CN[CH2:4]1
bonds: broken C1–H5; formed O2–C3, H5–C4
reaction energy: 39.4 kcal/mol
barrier: 56.0 kcal/mol


reactant: COC(=O)C[SiH3:1].c1c[cH:3][nH][cH:2]1
product: COC(=O)C[SiH2:1][CH:3]1C=C[CH2:2]N1
bonds: broken Si1–H4; formed Si1–C3, H4–C2
reaction energy: 0.2 kcal/mol
barrier: 42.9 kcal/mol

reactant: CO[C:1](C[SiH3])=[O:2].c1cc[nH:3]c1
product: CO[C:1](C[SiH3])([OH:2])[n:3]1cccc1
bonds: broken N3–H4; formed C1–N3, O2–H4
reaction energy: 2.6 kcal/mol
barrier: 53.3 kcal/mol